Calculated relative energies of isomers, kcal/mol (electronic energies, gas phase; best shapes found; machine-learned potential)

| isomer | energy |
|---|---|
| BOC(Cl)CCC | 0.0 |
| [BH3-]/[O+]=C(/Cl)CCC | 35.5 ± 0.5 |
| [BH3-][OH+]C1(Cl)CCC1 | 53.1 ± 0.5 |

| isomer | energy |
|---|---|
| C/C=C(/CO)CC(C)C | 0.0 |
| CC(C)C[C@@H]1CO[C@H]1C | 8.1 ± 0.4 |
| CC(C)C[C-]1C[OH+]C1C | 93.3 ± 0.4 |

| isomer | energy |
|---|---|
| NCN=C=C(SN)C(N)=S | 0.0 |
| N=C1S/C(=N\CN)C1SN | 0.9 ± 0.7 |
| N=[S+]C(/C=N/CN)=C(/N)[S-] | 9.2 ± 0.7 |

| isomer | energy |
|---|---|
| C/C(=C\F)C(=S)S | 0.0 |
| C=C(CF)C(=S)S | 4.0 ± 0.5 |
| CC1(CF)SC1=S | 4.4 ± 0.5 |
| CC(=S)C(=S)CF | 6.7 ± 0.5 |

| isomer | energy |
|---|---|
| C=C(C=O)C1=CCC1 | 0.0 |
| O=C=CCC1=CCC1 | 6.7 ± 0.3 |
| O=C1CCCC2=C1C2 | 15.3 ± 0.3 |
| O=C=C1CC12CCC2 | 19.2 ± 0.3 |
| C=C1C(=O)C12CCC2 | 32.7 ± 0.3 |
| OC#CCC1=CCC1 | 37.1 ± 0.3 |

| isomer | energy |
|---|---|
| C=CC1=CCOCC1=O | 0.0 |
| C=CC1=C(O)COC=C1 | 5.7 ± 0.4 |
| C=CC1=CCOC=C1O | 12.1 ± 0.4 |
| O=C1COCC2CC=C12 | 16.5 ± 0.4 |
| C=C=C1[C@@H]2COC[C@]12O | 47.5 ± 0.4 |